[1,3] shift of a group: 14 computed examples (electronic energies, gas phase; closed-shell steps only; from a machine-learned potential)

(barrier; kJ/mol)
CC(F)([SiH3])N=C=C=O>>C/C(F)=N\C([SiH3])=C=O  118 ± 2
B/C=C1\CC1C>>BC1C/C1=C\C  156 ± 9
Cl[C@@]12C=C[C@@H](C1)N2>>Cl[C@]12C[C@H]1C=CN2  166 ± 9
CCN(S)/C=N/C#N>>CC/N=C/N(S)C#N  200 ± 3
CC1=C(C(=O)Cl)C1F>>CC1=CC1(F)C(=O)Cl  209 ± 2
C=C=NSC=O>>C=C=NOC=S  213 ± 9
CCC1=C(C(C)P)CN1>>C/C=C1/CNC1(P)CC  225 ± 9
CC(=C=NCNO)NN>>CC(=N)/C(N)=N/CNO  225 ± 3
CCC(C)=C=NNC>>CCC(C)(C#N)NC  231 ± 2
CSPSC>>C[S+](C)P[S-]  272 ± 8
C=C(NCC)SCC>>CCCC(=S)NCC  287 ± 9
COC/C=C/C#[N+][B-](F)(F)F>>C=CC(C#[N+][B-](F)(F)F)OC  293 ± 9
CC(C)(C)c1c[nH]c(=O)nc1N>>CC(C)(C)c1coc(=N)nc1N  475 ± 4
Nc1nc(=O)[nH]cc1C(F)(F)F>>N=c1nc(N)c(C(F)(F)F)co1  492 ± 4